Calculated relative energies of isomers, kJ/mol (electronic energies, gas phase; best shapes found; machine-learned potential)

CC(=O)C1(O)CC(=O)S1 < CC(=O)SC(=O)C(C)=O < CC(=O)C(O)(S)C=C=O
0, 4 ± 3, 86 ± 3

CNC(O)CSC < CNC(CO)SC < C[NH+](C)C([S-])CO
0, 21 ± 2, 94 ± 2

CSn1[nH]c(=N)c(C=N)c1C < C=C(/C(C#N)=C\N)N(N)SC < CSN(N)/C(C)=C(\C#N)C=N
0, 44 ± 3, 54 ± 3

CS(=O)C[SiH2]O < CS(=O)(=O)C[SiH3] < C=S(C)(=O)O[SiH3] < CS(=O)(O)=C[SiH3] < C=S(=O)(O)C[SiH3]
0, 123 ± 2, 223 ± 2, 280 ± 2, 320 ± 2

OB(Br)C1CCCC1=S < OB1S[C@]2(Br)CCC[C@H]12 < O[B-]1=C2CCCC2(Br)[SH+]1
0, 37 ± 3, 260 ± 3

C/C=[NH+]/C(=C/[O-])C(C)=O < CC(=O)[C@]1(C=O)N[C@@H]1C < CC(=O)[C@]12[C@@H](C)N1[C@H]2O < C[C@H]1N2[C@@](C)(O)[C@]12C=O
0, 5 ± 3, 105 ± 3, 142 ± 3

CS(=O)(=O)Oc1ccccc1 < O=S1(=O)CC2C=CCC=C2O1 < C=S(=O)(O)Oc1ccccc1
0, 80 ± 3, 203 ± 3

CCN(C)C(O)Br < CN(CO)CCBr < CCN(Br)C(C)O
0, 34 ± 2, 72 ± 2

CCC1CN=CSN1 < C=NCS/N=C/CC < C=NCC(CC)N=S
0, 76 ± 2, 150 ± 9

C=CC(C)C(=O)O < CC1=CCOC1O < CC1=COCC1O < C=CC(C)(O)C=O < C/C(C=O)=C/CO
0, 66 ± 1, 84 ± 1, 88 ± 1, 97 ± 1